Easiest reactions found, calculated (gas phase, electronic energies; products apart; closed-shell steps only; machine-learned potential, ±0.6 kcal/mol)

Reactions of COP(OC)OCCN

| product | barrier (kcal/mol) | reaction energy (kcal/mol) |
|---|---|---|
| COPOC.NCC=O | 67.3 | +37.4 |
| C=CN.COP(O)OC | 68.6 | +9.1 |
| C=O.COPOCCN | 71.6 | +43.6 |
| C=COP(OC)OC.N | 73.3 | +13.3 |